[R]C([O-])CC(=C)C#N (ring closure (ring of 5)): calculated barriers against R (gas phase, electronic energies; lowest routes found; ±0.6 kcal/mol)

R = isopropyl: C=C(C#N)CC([O-])C(C)C → CC(C)C1C[C-](C#N)CO1

barrier, kcal/mol
C=C(C#N)CC[O-] → N#C[C-]1CCOC1: 7.6
C=C(C#N)CC([O-])[SiH3] → N#C[C-]1COC([SiH3])C1: 7.9
C=C(C#N)CC([O-])C(=O)O → N#C[C-]1COC(C(=O)O)C1: 8.6
C=C(C#N)CC(C)[O-] → CC1C[C-](C#N)CO1: 8.8
C=C(C#N)CC([O-])C(C)C → CC(C)C1C[C-](C#N)CO1: 9.3
C=C(C#N)CC([O-])S(C)(=O)=O → CS(=O)(=O)C1C[C-](C#N)CO1: 19.4